Calculated reaction path (gas phase, no zero-point energy; ±5 kJ/mol)

OC(Cl)CF → Cl.O=CCF (loss of hydrogen chloride)

Start (Å)
C 0.52 0.10 0.07
O 0.87 -0.35 -1.19
Cl 1.11 -1.02 1.35
C -0.98 0.17 0.10
F -1.40 0.73 1.28
H 0.97 1.06 0.32
H 1.83 -0.41 -1.25
H -1.31 0.81 -0.73
H -1.40 -0.82 -0.01

Saddle point (Å), 161 kJ/mol above the start
C 0.34 0.28 -0.06
O 0.86 -0.16 -1.14
Cl 2.02 -1.39 0.95
C -1.14 0.30 0.01
F -1.55 1.17 0.98
H 0.94 0.72 0.72
H 1.75 -0.54 -0.79
H -1.55 0.60 -0.96
H -1.48 -0.71 0.24

Product (Å), +29 kJ/mol from the start
C 0.03 0.04 0.01
O 0.53 -0.72 -0.79
Cl 3.34 -1.12 0.57
C -1.37 0.56 -0.17
F -1.68 1.40 0.88
H 0.57 0.38 0.90
H 2.28 -1.11 -0.16
H -1.44 1.12 -1.10
H -2.07 -0.27 -0.19

Changing bonds at start, saddle and product (Å; atoms numbered as listed): C1–Cl3 1.80, 2.57, 3.55; O2–H7 0.96, 1.03, 1.90; Cl3–H7 2.77, 1.95, 1.29


O=C(F)Cc1ccc(C(F)(F)F)cc1.O=N[O-] → O=NO.[O-]/C(F)=C/c1ccc(C(F)(F)F)cc1 (hydrogen transfer between molecules)

Start (Å)
C 0.23 -1.04 1.90
C -0.53 -2.28 2.15
O -1.14 -2.62 3.12
F -0.48 -3.13 1.09
C -0.14 -0.32 0.63
C 0.82 0.48 0.01
C 0.50 1.19 -1.14
C -0.78 1.12 -1.67
C -1.13 1.84 -2.93
F -0.27 2.83 -3.22
F -1.14 1.02 -4.00
F -2.36 2.39 -2.88
C -1.75 0.33 -1.06
C -1.43 -0.38 0.09
H 0.10 -0.39 2.77
H 1.31 -1.30 1.85
H 1.81 0.54 0.46
H 1.25 1.81 -1.61
H -2.75 0.27 -1.47
H -2.19 -1.00 0.56
O 3.26 -1.59 1.52
N 3.95 -0.59 1.84
O 3.30 0.47 2.02

Saddle point (Å), 39 kJ/mol above the start
C 0.19 -0.90 1.93
C -0.58 -1.92 2.58
O -0.65 -2.21 3.74
F -1.27 -2.74 1.70
C -0.18 -0.25 0.66
C 0.58 0.88 0.29
C 0.34 1.57 -0.88
C -0.68 1.16 -1.74
C -0.99 1.89 -2.99
F -0.10 2.86 -3.27
F -1.03 1.08 -4.07
F -2.20 2.49 -2.96
C -1.43 0.04 -1.40
C -1.19 -0.66 -0.23
H 0.58 -0.21 2.66
H 1.41 -1.54 1.61
H 1.38 1.19 0.94
H 0.94 2.43 -1.14
H -2.22 -0.30 -2.06
H -1.79 -1.52 0.01
O 2.46 -2.11 1.32
N 3.53 -1.38 1.49
O 3.33 -0.22 1.81

Product (Å), +21 kJ/mol from the start
C 0.02 -0.77 2.06
C -0.63 -1.83 2.72
O -0.48 -2.26 3.84
F -1.56 -2.50 1.92
C -0.27 -0.16 0.79
C 0.45 1.01 0.45
C 0.27 1.66 -0.76
C -0.64 1.17 -1.70
C -0.88 1.86 -2.98
F 0.05 2.80 -3.25
F -0.88 1.02 -4.04
F -2.07 2.50 -3.03
C -1.35 0.01 -1.39
C -1.17 -0.64 -0.18
H 0.69 -0.22 2.71
H 1.56 -1.72 1.38
H 1.17 1.40 1.15
H 0.84 2.55 -0.98
H -2.05 -0.39 -2.11
H -1.74 -1.54 0.02
O 2.30 -2.29 0.98
N 3.45 -1.58 0.98
O 3.35 -0.47 1.43

Changing bonds at start, saddle and product (Å; atoms numbered as listed): C1–H16 1.11, 1.41, 1.94; H16–O21 2.00, 1.24, 1.01


C[C@@H]1C[C@](F)(N=S)O1 → CC1CC(F)=NSO1 ([1,3] shift of a group)

Start (Å)
C -1.27 -0.46 -1.19
C -0.26 0.52 -0.67
C 1.10 -0.01 -0.20
C 0.71 0.63 1.13
F 1.41 1.76 1.43
N 0.81 -0.19 2.33
S -0.35 -1.21 2.61
O -0.57 0.96 0.69
H -2.24 0.01 -1.30
H -0.95 -0.82 -2.17
H -1.36 -1.31 -0.51
H -0.17 1.40 -1.31
H 1.99 0.42 -0.64
H 1.16 -1.10 -0.15

Saddle point (Å), 171 kJ/mol above the start
C -1.27 -0.60 -1.15
C -0.34 0.41 -0.54
C 1.08 -0.01 -0.17
C 1.01 0.67 1.20
F 1.62 1.85 1.23
N 0.84 0.12 2.43
S -0.46 -0.81 2.14
O -0.73 0.83 0.80
H -2.28 -0.20 -1.18
H -0.96 -0.81 -2.17
H -1.26 -1.52 -0.58
H -0.32 1.33 -1.14
H 1.88 0.41 -0.78
H 1.20 -1.08 -0.06

Product (Å), -108 kJ/mol from the start
C -1.13 -0.69 -1.26
C -0.58 0.37 -0.35
C 0.92 0.18 -0.09
C 1.36 0.68 1.25
F 2.51 1.36 1.25
N 0.81 0.43 2.35
S -0.66 -0.37 2.17
O -1.31 0.42 0.89
H -2.18 -0.50 -1.48
H -0.58 -0.71 -2.20
H -1.05 -1.67 -0.78
H -0.74 1.36 -0.77
H 1.51 0.62 -0.88
H 1.12 -0.90 -0.06

Changing bonds at start, saddle and product (Å; atoms numbered as listed): C4–O8 1.39, 1.79, 2.71; S7–O8 2.90, 2.13, 1.65